Lowest calculated barriers found (gas phase, electronic energies; relative to separate molecules; products apart, ions in contact; closed-shell steps only; from a machine-learned potential)

reaction, reaction energy, barrier (kJ/mol)
CP(O)CO.N=CNC#CO -> C[PH](=O)CO.N=CN=C=CO | -65 ± 3 | 121 ± 3
CP(O)CO.N=CNC#CO -> CP(O)COC(N)NC#CO | -47 ± 3 | 131 ± 3
CP(O)CO.N=CNC#CO -> CP(O)COC(O)[C]NC=N | -40 ± 3 | 175 ± 3
C/C=C1\NCNCC1(F)OC -> C=NCC(F)(OC)C(=N)CC | +47 ± 3 | 228 ± 3
C/C=C1\NCNCC1(F)OC -> C=N/C(=C\C)C(F)(CN)OC | +69 ± 3 | 253 ± 3
O=C(/C=C\O)CCF -> O=C/C=C(\O)CCF | +2 ± 2 | 16 ± 2
O=C(/C=C\O)CCF -> OC1C=C(CCF)O1 | +136 ± 2 | 239 ± 2
O=C(/C=C\O)CCF -> O/C=C\C(O)=C\CF | +60 ± 2 | 279 ± 2
O=C(/C=C\O)CCF -> C=CC(=O)/C=C\O.F | +48 ± 2 | 291 ± 2
O=C(/C=C\O)CCF -> C=CF.O=C=CCO | +186 ± 2 | 335 ± 2
CN1C=[N+]([SiH](Cl)[BH-]=C=S)OC1 -> CN(/C=N/[SiH](Cl)BC#[S+])C[O-] | +9 ± 9 | 64 ± 9
CS(=O)(=O)Cl.[CH2-][S+](C)C -> C=S(=O)([O-])Cl.C[S+](C)C | -18 ± 3 | 29 ± 3
CS(=O)(=O)Cl.[CH2-][S+](C)C -> C[S+](C)CS(C)(=O)=O.[Cl-] | -160 ± 3 | 56 ± 3
CS(=O)(=O)Cl.[CH2-][S+](C)C -> C=O.CS(=O)Cl.CSC | -97 ± 3 | 143 ± 3
CS(=O)(=O)Cl.[CH2-][S+](C)C -> [CH2-][S+](C)CS(C)(=O)(O)Cl | +190 ± 3 | 316 ± 3
C=C(F)N=O.FC1=CN=CC1 -> C=C(F)N1O[C@H]2C[C@]1(F)C=N2 | -105 ± 3 | 33 ± 3
C=C(F)N=O.FC1=CN=CC1 -> FC1=CN2CC(F)=NOC2C1 | -164 ± 3 | 41 ± 3
C=C(F)N=O.FC1=CN=CC1 -> FC1=NO[C@]2(F)CC=N[C@@H]2C1 | -252 ± 3 | 55 ± 3
C=C(F)N=O.FC1=CN=CC1 -> O=N[C@]1(F)C[C@@]2(F)C=N[C@@H]1C2 | -148 ± 3 | 58 ± 3
C=C(F)N=O.FC1=CN=CC1 -> C=C(F)N(O)C1N=CC=C1F | -108 ± 3 | 100 ± 3
CC=C=C(N)C(N)C=O -> C/C=C1\C(=N)[C@H](N)[C@@H]1O | -14 ± 3 | 202 ± 3
CC=C=C(N)C(N)C=O -> CC(C#CN)O/C=C\N | +89 ± 3 | 212 ± 3
CC=C=C(N)C(N)C=O -> CC=C=C=N.N/C=C\O | +152 ± 3 | 222 ± 3
CC=C=C(N)C(N)C=O -> CCC#CN.N=CC=O | +118 ± 3 | 225 ± 3
CC=C=C(N)C(N)C=O -> CC=C=C1N[C@H](O)[C@@H]1N | +57 ± 3 | 235 ± 3
CC=C=C(N)C(N)C=O -> C/C=C1/OCC(N)=C1N | -77 ± 3 | 241 ± 3
CC=C=C(N)C(N)C=O -> CC=C=C([NH3+])/C(N)=C/[O-] | +161 ± 3 | 263 ± 3
CC=C=C(N)C(N)C=O -> C=O.CC#C/C(N)=C/N | +103 ± 3 | 275 ± 3
CCCC(C)CCC -> C=C.CCCC(C)C | +103 ± 1 | 396 ± 8